Calculated reaction energies (gas phase, no zero-point energy; reactants and products apart; ±0.7 kcal/mol)

{"reactant": "COC([SiH3])(C=O)C(C)=O", "reactions_kcal_mol": [{"product": "CO/C(C=O)=C(\\C)O[SiH3]", "reaction_energy": -16.9, "type": "[1,3] shift of a group"}, {"product": "CO[C@@]1(C(C)=O)[SiH2][C@@H]1O", "reaction_energy": 17.4}, {"product": "C=O.CC(=O)/C([SiH3])=C\\O", "reaction_energy": -1.6, "type": "loss of formaldehyde"}, {"product": "C/C(O)=C(/[SiH3])C=O.C=O", "reaction_energy": 6.9, "type": "loss of formaldehyde"}, {"product": "C=C1O[C@@H](O)[C@@]1([SiH3])OC", "reaction_energy": 21.3}, {"product": "C=C(O)C([SiH3])(C=O)OC", "reaction_energy": 13.0, "type": "[1,3] hydrogen shift"}]}

* * *

{"reactant": "C=CN(C)C.OB(O)CBr", "reactions_kcal_mol": [{"product": "CC(OB(O)CBr)N(C)C", "reaction_energy": -13.9, "type": "addition"}, {"product": "C[C@@H]([C@@H](Br)B(O)O)N(C)C", "reaction_energy": -19.5, "type": "addition"}, {"product": "CN(C)C(Br)CCB(O)O", "reaction_energy": -24.5}, {"product": "C[C@@H]([C@H](Br)B(O)O)N(C)C", "reaction_energy": -19.0, "type": "addition"}, {"product": "CN(C)C(CBr)CB(O)O", "reaction_energy": -14.4}, {"product": "C=C(B(O)O)N(C)C.CBr", "reaction_energy": 1.8}, {"product": "CN(C)CCC(Br)B(O)O", "reaction_energy": -20.3, "type": "addition"}]}